Isomers by computed energy, kJ/mol (electronic energies, gas phase; best shapes found)

C=C1OCC=C1CN  0
NC[C@@]12[C]OC[C@@H]1C2  210 ± 9
NCC1=C2CC1CO2  456 ± 9

C[C@H]1[C@H](C)C(=N)CC[C@@H]1C  0
C[C@H]1[C@H](C)C(N)=CC[C@@H]1C  15 ± 3
C/C=C(\C)C(C)C/C=C/N  109 ± 3
C[C-]1C([NH3+])=CC[C@H](C)[C@H]1C  295 ± 3

C=C1[C@@H](C)CS[C@@H]1C  0
C/C=C1/CSCC1C  4 ± 2
C/C=C(\C)C(C)C=S  71 ± 2
C/C=C(/C)C(C)C=S  72 ± 2

CN(N)C=S  0
CS/C=N/N  19 ± 2
CN1NC1S  106 ± 1
[CH2-]N([NH3+])C=S  287 ± 2